Loss of nitrogen: 5 computed examples (electronic energies, gas phase; products apart; closed-shell steps only; from a machine-learned potential, ±0.7 kcal/mol)

(barrier, reaction energy; kcal/mol)
CCOC#C/N=N\C | CC#COCC.N#N | 72 | -66
COC(C#N)(N=N)C(=O)CN | COC(=C=N)C(=O)CN.N#N | 12 | -36
CC(=O)NC(C)(N)N=N | CC(=O)NC(C)N.N#N | 42 | -49
COC(C#N)(N=N)C(=O)CN | CO/C(C#N)=C(\O)CN.N#N | 13 | -56
CC(=O)NC(C)(N)N=N | CC(=O)N[C-](C)[NH3+].N#N | 34 | +7